Loss of acetylene, calculated barrier and reaction energy (gas phase, electronic energies; products apart; closed-shell steps only; ±0.6 kcal/mol)

barrier, reaction energy in kcal/mol
C=CC=C=C=N>>C#C.C#CC=N  73  39
C=CC(N)(N=C)SCC>>C#C.CCS/C(N)=N/C  67  25
C=CN(C#N)CO>>C#C.N=C=NCO  72  41
C=COC(=O)N(C=C)CS>>C#C.C=CN(CS)C(=O)O  59  29